Calculated start, saddle point and product (gas phase, electronic energies; from a machine-learned potential, ±1.1 kJ/mol)

COC1=C2CC21 → C=C1C=C1OC (ring opening)

12
reactant, positions in Å
C 0.2 1.5 -1.7
O 1.0 0.9 -0.6
C 0.3 0.1 0.1
C -0.8 -0.7 0.0
C -0.7 -1.2 1.5
C 0.7 -0.9 1.0
H 0.9 2.2 -2.2
H -0.6 2.1 -1.2
H -0.1 0.7 -2.3
H -1.0 -2.2 1.7
H -1.1 -0.5 2.2
H 1.4 -1.7 0.9

12
transition state, 159 kJ/mol above the reactant
C 0.1 1.5 -1.5
O 1.1 0.9 -0.7
C 0.7 -0.1 0.0
C -0.5 -0.8 0.0
C -1.0 -1.2 1.2
C 1.1 -0.7 1.1
H 0.6 2.3 -2.1
H -0.7 2.0 -0.9
H -0.3 0.8 -2.2
H -1.7 -2.1 1.2
H -0.9 -0.6 2.1
H 1.6 -1.7 1.1

12
product, -73 kJ/mol relative to the reactant
C 0.0 1.2 -1.7
O 1.2 0.9 -0.9
C 0.9 0.1 0.1
C -0.0 -0.6 0.9
C -1.3 -1.1 1.1
C 1.4 -0.6 1.2
H 0.3 1.9 -2.4
H -0.8 1.6 -1.1
H -0.4 0.2 -2.1
H -2.1 -0.8 0.5
H -1.4 -1.7 2.0
H 2.2 -0.8 1.8

Changing bonds at start, saddle and product (Å; atoms numbered as listed): C5-C6 1.48, 2.22, 2.71